Isomers, calculated energies in kJ/mol (electronic energies, gas phase; best shapes found; ±2 kJ/mol)

| isomer | energy |
|---|---|
| CC(Cl)OCNC=O | 0 |
| C[C@@]1(Cl)OCN[C@@H]1O | 21 |
| O[C@H]1NCO[C@H]1CCl | 54 |
| CC(Cl)(C=O)OCN | 58 |
| C=C(Cl)C(O)NCO | 83 |